Calculated reactions (gas phase, no zero-point energy; products apart; closed-shell steps only; machine-learned potential, ±3 kJ/mol)

C[C@H]1CC[C@H](C)N1[BH:3][CH:2]=[CH2:1] → C[C@H]1CC[C@H](C)N1[B:3]1[CH2:1][CH2:2]1 (rearrangement): broken B3-H4; formed C1-B3, C2-H4; barrier 356 kJ/mol   reaction energy 58 kJ/mol

C=CB[N:1]1[C@@H](C)CC[C@@H:2]1[CH3:3] → C=CB[NH:1]C(C)CC[CH:2]=[CH2:3] (rearrangement): broken N1-C2, C3-H4; formed N1-H4; barrier 369 kJ/mol   reaction energy 61 kJ/mol

C=CB[N:1]1[C@H](C)C[CH2:3][C@H:2]1C → C=CB[NH:1]C(C)C/[CH:3]=[CH:2]\C (rearrangement): broken N1-C2, C3-H4; formed N1-H4; barrier 400 kJ/mol   reaction energy 56 kJ/mol

C[CH:1](C)[CH2:2]/[N:3]=C\CF → C[C:1](C)=[CH2:2].FCC=[NH:3] (fragmentation): broken C1-H4, C2-N3; formed N3-H4; barrier 279 kJ/mol   reaction energy 64 kJ/mol

CC(C)[CH2:1]/N=C\[CH2:2][F:3] → CC(C)/[CH:1]=N/C=[CH2:2].[FH:3] (loss of hydrogen fluoride): broken C1-H4, C2-F3; formed F3-H4; barrier 299 kJ/mol   reaction energy 17 kJ/mol

CC(C)C/N=[CH:1]\[CH2:2][F:3] → CC(C)CN=[C:1]=[CH2:2].[FH:3] (loss of hydrogen fluoride): broken C1-H4, C2-F3; formed F3-H4; barrier 326 kJ/mol   reaction energy 55 kJ/mol

C[CH:1](C)[CH2:2]/N=C\[CH2:3]F → C[CH2:1]C.F/[CH:3]=C/N=[CH2:2] (fragmentation): broken C1-C2, C3-H4; formed C1-H4; barrier 328 kJ/mol   reaction energy 92 kJ/mol

CC[BH:1][C@H:2]1[C@@H](C)OC[O:3]1 → CC[B:1]=[CH:2]C(C)OC[OH:3] (rearrangement): broken B1-H4, C2-O3; formed O3-H4; barrier 352 kJ/mol   reaction energy 77 kJ/mol

CC[BH:1][C@H:2]1[C@@H](C)OC[O:3]1 → CC[B:1]1[CH2:2]C(C)OC[O:3]1 (rearrangement): broken B1-H4, C2-O3; formed B1-O3, C2-H4; barrier 356 kJ/mol   reaction energy -235 kJ/mol

C[CH:1]([OH:2])[O:3]C(SC=O)=[S:4] → C[CH:1]=[O:2].O=CSC(=[O:3])[SH:4] (loss of acetaldehyde): broken C1-O3, O2-H5; formed S4-H5; barrier 74 kJ/mol   reaction energy 30 kJ/mol

O=CSC([O:3][CH:2](O)[CH3:1])=[S:4] → O=CSC(=[O:3])[SH:4].O[CH:2]=[CH2:1] (fragmentation): broken C1-H5, C2-O3; formed S4-H5; barrier 143 kJ/mol   reaction energy 69 kJ/mol

CC(O)[O:1][C:2](=S)[S:3][CH:4]=O → CC(O)[O:1][CH:4]=O.S=[C:2]=[S:3] (fragmentation): broken O1-C2, S3-C4; formed O1-C4; barrier 159 kJ/mol   reaction energy -66 kJ/mol

C[CH:1]([OH:2])[O:3][C:4](=S)[S:5][CH:6]=O → C[CH:1]=[O:3].O=[CH:6][OH:2].S=[C:4]=[S:5] (fragmentation): broken C1-O2, O3-C4, S5-C6; formed O2-C6; barrier 202 kJ/mol   reaction energy -9 kJ/mol

CC(O[C:2](SC=O)=[S:3])[OH:1] → C[C@@H]1O[C@@:2](SC=O)([SH:3])[O:1]1 (rearrangement): broken O1-H4; formed O1-C2, S3-H4; barrier 242 kJ/mol   reaction energy 87 kJ/mol

CO[NH:2]/C=[N:1]/C → CO/[N:2]=C/[NH:1]C ([1,3] hydrogen shift): broken N2-H3; formed N1-H3; barrier 181 kJ/mol   reaction energy -32 kJ/mol

C#CC[CH:2]1C[S+:1]1[BH3-:3] → C#CC[CH2:2]C[S:1][BH2:3] (rearrangement): broken S1-C2, B3-H4; formed C2-H4; barrier 177 kJ/mol   reaction energy -135 kJ/mol

C#CCC1[CH2:1][S+:2]1[BH3-:3] → C#CCC([CH3:1])[S:2][BH2:3] (rearrangement): broken C1-S2, B3-H4; formed C1-H4; barrier 182 kJ/mol   reaction energy -139 kJ/mol

[BH3-][S+]1[CH2:1][CH:2]1[CH2:3]C#[CH:4] → C(=[CH2:3])=[CH2:4].[BH3-][S+]1[CH:1]=[CH:2]1 (fragmentation): broken C1-H5, C2-C3; formed C4-H5; barrier 314 kJ/mol   reaction energy 230 kJ/mol

CCC(/C=C(/C)C#[C:1]C)=[O:2] → CCC1=CC(C)=C=[C:1](C)[O:2]1 (ring closure (ring of 6)): formed C1-O2; barrier 119 kJ/mol   reaction energy 77 kJ/mol

CC#C/[C:1](C)=C\[C:2](=O)[CH2:3][CH3:4] → CC#C[CH:1](C)C=[C:2]=O.[CH2:3]=[CH2:4] (loss of ethylene): broken C2-C3, C4-H5; formed C1-H5; barrier 301 kJ/mol   reaction energy 163 kJ/mol

CCN(CSC)[CH:1]([OH:2])[NH:3]N → CCN(CSC)/[CH:1]=[N:3]/N.[OH2:2] (loss of water): broken C1-O2, N3-H4; formed O2-H4; barrier 178 kJ/mol   reaction energy 19 kJ/mol

CC[N:1](CSC)C(O)[NH:2]N → CC[NH+:1](CSC)C(O)[N-:2]N ([1,3] hydrogen shift): broken N2-H3; formed N1-H3; barrier 247 kJ/mol   reaction energy 212 kJ/mol

CC[N:1](CSC)[CH:2](O)[NH:3]N → CC[NH:1]CSC.N/[N:3]=[CH:2]\O (fragmentation): broken N1-C2, N3-H4; formed N1-H4; barrier 258 kJ/mol   reaction energy 29 kJ/mol